Calculated barriers (gas phase, no zero-point energy; closed-shell steps only; ±0.6 kcal/mol)

**CCC1=C([O-])C[NH2+]C1=O**
- CCC1=C(O)NCC1=O: barrier 35.5 kcal/mol  ([1,3] hydrogen shift)
- CCC1C(=O)CNC1=O: barrier 47.2 kcal/mol  (hydrogen shift)
- CCC1=C([O-])[NH2+]C=C1O: barrier 64.3 kcal/mol  ([1,3] hydrogen shift)
- CCC1=C(O)CNC1=O: barrier 80.0 kcal/mol  ([1,4] hydrogen shift)
- C/C=C(\C=O)C(=O)CN: barrier 82.1 kcal/mol

**CC(=O)[SiH2]Cl**
- C[CH-]/[O+]=[SiH]\Cl: barrier 51.2 kcal/mol
- C[SiH2]Cl.[C-]#[O+]: barrier 52.8 kcal/mol  (loss of carbon monoxide)
- C/C(O)=[SiH]\Cl: barrier 56.8 kcal/mol  ([1,3] hydrogen shift)
- C=C(O)[SiH2]Cl: barrier 67.5 kcal/mol  ([1,3] hydrogen shift)
- C.O=C=[SiH]Cl: barrier 84.4 kcal/mol  (loss of methane)

**CC(=S)/C(S)=C(\C)N**
- C=C(N)/C(S)=C(/C)S: barrier 24.0 kcal/mol  ([1,5] hydrogen shift)
- CC(=N)/C(S)=C(\C)S: barrier 63.2 kcal/mol  ([1,5] hydrogen shift)

**C=C(Br)C(C)(O)CF**
- Br.C#CC(C)(O)CF: barrier 71.9 kcal/mol  (loss of hydrogen bromide)
- C=C(Br)C(=C)CF.O: barrier 73.0 kcal/mol  (loss of water)
- C[C@@]1(Br)O[C@@]1(C)CF: barrier 74.4 kcal/mol
- C[C@]1(Br)O[C@@]1(C)CF: barrier 74.8 kcal/mol
- C=C(Br)/C(C)=C/F.O: barrier 76.4 kcal/mol  (loss of water)
- C=C(Br)/C(C)=C\F.O: barrier 77.1 kcal/mol  (loss of water)

**CO[C@@H]1N[C@@H](N=O)O1**
- COC=N.O=CN=O: barrier 34.7 kcal/mol  (retro-[2+2] cycloaddition)
- COC=O.N=CN=O: barrier 46.2 kcal/mol  (retro-[2+2] cycloaddition)

**CC/C(O)=C(\O)C(C)N**
- C/C=C(\O)C(=O)CC.N: barrier 30.1 kcal/mol  (loss of ammonia)
- C/C=C(/O)C(=O)CC.N: barrier 31.7 kcal/mol  (loss of ammonia)
- C.CCC(=O)/C(O)=C/N: barrier 58.6 kcal/mol  (loss of methane)
- CC[C@@H](O)C(=O)[C@H](C)N: barrier 63.0 kcal/mol
- C.C=C(O)C(=O)C(C)N: barrier 66.1 kcal/mol  (loss of methane)
- CC[C@@H](O)C(=O)[C@@H](C)N: barrier 69.8 kcal/mol
- CC.CC(N)C(O)=C=O: barrier 97.6 kcal/mol  (loss of ethane)